Lowest calculated barriers found (gas phase, electronic energies; reactants and products apart; closed-shell steps only; machine-learned potential)

Reactant: CC(N)C#CBr.O=c1ccso1
Product: CC(N)=C=C(Br)C1CC(=O)OS1
Barrier: 31 ± 1 kcal/mol
Reaction energy: -32 ± 1 kcal/mol

Reactant: CC(N)C#CBr.O=c1ccso1
Product: CC(N)=C=C(Br)C1CSOC1=O
Barrier: 32 ± 1 kcal/mol
Reaction energy: -29 ± 1 kcal/mol

Reactant: CC(N)C#CBr.O=c1ccso1
Product: CC(N)=C=C(Br)C1(O)C=CSO1
Barrier: 41 ± 1 kcal/mol
Reaction energy: -9 ± 1 kcal/mol

Reactant: C1[C@H]2C[C@@H]1PO2
Product: OPC1C=CC1
Barrier: 71 ± 1 kcal/mol
Reaction energy: 3 ± 1 kcal/mol

Reactant: C1[C@H]2C[C@@H]1PO2
Product: CC1C=COP1
Barrier: 113 ± 1 kcal/mol
Reaction energy: -17 ± 1 kcal/mol

Reactant: O=C(O)C(O)C#CBr
Product: O=C=O.OC=C=CBr
Barrier: 43 ± 1 kcal/mol
Reaction energy: -15 ± 1 kcal/mol

Reactant: O=C(O)C(O)C#CBr
Product: OC1(O)OC1C#CBr
Barrier: 55 ± 1 kcal/mol
Reaction energy: 29 ± 1 kcal/mol

Reactant: O=C(O)C(O)C#CBr
Product: O.O=CC#CBr.[C-]#[O+]
Barrier: 59 ± 1 kcal/mol
Reaction energy: 27 ± 1 kcal/mol

Reactant: O=C(O)C(O)C#CBr
Product: O=C(O)C=C=C(O)Br
Barrier: 68 ± 1 kcal/mol
Reaction energy: -8 ± 1 kcal/mol

Reactant: O=C(O)C(O)C#CBr
Product: OC1=C=C(Br)OC1O
Barrier: 71 ± 1 kcal/mol
Reaction energy: 31 ± 1 kcal/mol

Reactant: O=C(O)C(O)C#CBr
Product: Oc1cc(Br)oc1O
Barrier: 72 ± 1 kcal/mol
Reaction energy: -13 ± 1 kcal/mol

Reactant: C=C(NCC)C(CC)OC
Product: C=C.CCC(OC)C(C)=N
Barrier: 60 ± 1 kcal/mol
Reaction energy: 19 ± 1 kcal/mol

Reactant: C=C(NCC)C(CC)OC
Product: CC/N=C(/C)C(CC)OC
Barrier: 68 ± 1 kcal/mol
Reaction energy: 1 ± 1 kcal/mol

Reactant: C=C(NCC)C(CC)OC
Product: C.C=NC(=C)C(CC)OC
Barrier: 90 ± 2 kcal/mol
Reaction energy: 23 ± 1 kcal/mol